Computed reactions, easiest found (gas phase, no zero-point energy; closed-shell steps only; machine-learned potential)

# Cc1cccc(C2CCC2)c1
- CC/C=C/c1cccc(C)c1: reaction energy -7 ± 1 kcal/mol, barrier 70 ± 2 kcal/mol